Hydrogen transfer between molecules, calculated (gas phase, no zero-point energy; relative to the pair in contact; products in contact)

(reaction energy, barrier; kJ/mol)
C#CC(C)Cl.[CH2-]C#N>>CC#N.[CH-]=C=C(C)Cl  -7 ± 2  32 ± 2
CC(Cl)c1ccco1.[NH4+]>>CC(Cl)C1=[O+]C=CC1.N  77 ± 3  84 ± 3
COCCCCl.[CH2-]C#N>>CC#N.CO[CH-]CCCl  100 ± 3  107 ± 3
ClCCc1ccco1.[NH4+]>>ClCCC1C=CC=[O+]1.N  104 ± 3  114 ± 3
C=[OH+].ClCCOc1ccccc1>>C=O.ClCC[OH+]c1ccccc1  -51 ± 4  20 ± 4
CC#CC(C)Cl.[O-]O>>C[C-]=C=C(C)Cl.OO  6 ± 2  13 ± 2
CC(Cl)c1ccc(C#N)cc1.C[O-]>>CC(Cl)c1[c-]cc(C#N)cc1.CO  23 ± 4  28 ± 4
CC(=O)CCCCl.[F-]>>C=C([O-])CCCCl.F  10 ± 2  19 ± 2
C=C[O-].CC(=O)CCCCl>>C=C([O-])CCCCl.C=CO  49 ± 3  57 ± 3
ClCCc1ccco1.[NH4+]>>ClCCC1=[O+]CC=C1.N  73 ± 3  87 ± 3
CC(=O)C(C)Cl.[F-]>>C=C([O-])C(C)Cl.F  1 ± 2  15 ± 2
CC(Cl)C(F)F.[OH-]>>C[C-](Cl)C(F)F.O  -13 ± 2  4 ± 2
C#CCCCCl.C[O-]>>CO.[CH-]=C=CCCCl  7 ± 2  24 ± 2
CC(Cl)S(C)=O.[OH-]>>C=S([O-])C(C)Cl.O  -17 ± 2  26 ± 2
FCCCCl.[CH2-]C#N>>CC#N.F[CH-]CCCl  112 ± 2  119 ± 2
C#CCCCl.C=C[O-]>>C=CO.[C-]#CCCCl  46 ± 2  49 ± 2
N#CCCCCl.[CH2-]C#N>>CC#N.N#CCC[CH-]Cl  66 ± 3  93 ± 3
CC(=O)[O-].CC(Cl)[N+](=O)[O-]>>CC(=O)O.CC(Cl)=[N+]([O-])[O-]  15 ± 3  60 ± 3
C#CC(C)Cl.[BH4-]>>B.C=[C-]C(C)Cl  73 ± 2  79 ± 2
C#CC(C)Cl.[CH2-]C#N>>CC#N.[C-]#CC(C)Cl  -29 ± 2  27 ± 2
CC(Cl)c1ccco1.[NH4+]>>CC(Cl)C1=[O+]CC=C1.N  39 ± 3  65 ± 3
CC(C)(C)CCCl.[OH-]>>CC(C)(C)C[CH-]Cl.O  27 ± 2  42 ± 2
ClCCc1ccccc1.[CH2-]C#N>>CC#N.Cl[CH-]Cc1ccccc1  79 ± 4  97 ± 4